Lowest calculated barriers found (gas phase, no zero-point energy; relative to the pair in contact; products in contact; closed-shell steps only)

Reactant: COC(=O)CN=C=N.[CH2-]C#N
Product: CC#N.CO/C([O-])=C/N=C=N
Barrier: 2.9 ± 0.8 kcal/mol
Reaction energy: -18.9 ± 0.8 kcal/mol

---

Reactant: O=C1C=C(B(O)O)C(=O)N1.[Cl-]
Product: N=C(O)C#CB(O)O.[C-]#[O+].[Cl-]
Barrier: 95.8 ± 0.8 kcal/mol
Reaction energy: +47.5 ± 0.8 kcal/mol

---

Reactant: C[S-].O=C1C=C(c2ccc([N+](=O)[O-])cc2)C(=O)N1
Product: CS[O-].O=Nc1ccc(C2=CC(=O)NC2=O)cc1
Barrier: 5.7 ± 2.4 kcal/mol
Reaction energy: -5.8 ± 2.4 kcal/mol